Calculated reactions and barriers (electronic energies, gas phase; reactants and products apart; closed-shell steps only; machine-learned potential)

O=C1[C@H](O)[C@H]1[SH:1].O=[C:2]=[C:3]1COC1>>O=C1[C@H](O)[C@H]1[S:1][C:2](=O)[CH:3]1COC1
broken S1–H4; formed S1–C2, H4–C3
barrier 116 ± 4 kJ/mol; energy change -171 ± 4 kJ/mol


CO[C@H:3]([C@H:2](O)N=[CH2:1])[OH:4]>>CO[CH:3]=[O:4].O/[CH:2]=N\[CH3:1]
broken C2–C3, O4–H5; formed C1–H5
barrier 196 ± 2 kJ/mol; energy change -18 ± 2 kJ/mol

C=N[C@@H](O)[C@H:1]([OH:2])[O:3]C>>C=NC(O)[CH:1]=[O:2].C[OH:3]
broken C1–O3, O2–H4; formed O3–H4
barrier 211 ± 2 kJ/mol; energy change 65 ± 2 kJ/mol

CO[C@H]([C@H](O)[N:2]=[CH2:1])[OH:3]>>CO[C@@H]1[C@H](O)[NH:2][CH2:1][O:3]1
broken O3–H4; formed C1–O3, N2–H4
barrier 214 ± 2 kJ/mol; energy change -25 ± 2 kJ/mol

C=[N:1][C@H:2]([C@H](O)OC)[OH:3]>>C=[NH:1].COC(O)[CH:2]=[O:3]
broken N1–C2, O3–H4; formed N1–H4
barrier 363 ± 2 kJ/mol; energy change 79 ± 2 kJ/mol


CC/C=C(/N)[OH:3].F[C@@:1]12C[C@@H]1[BH:2]2>>CC/C=C(/N)[O:3][BH:2][C@H]1C[C@@H:1]1F
broken C1–B2, O3–H4; formed C1–H4, B2–O3
barrier 44 ± 3 kJ/mol; energy change -271 ± 3 kJ/mol

F[C@@:1]12C[C@@H]1[BH:2]2.N/C(O)=C/C[CH3:3]>>N/C(O)=C/C[CH2:3][BH:2][C@H]1C[C@@H:1]1F
broken C1–B2, C3–H4; formed C1–H4, B2–C3
barrier 153 ± 3 kJ/mol; energy change -142 ± 3 kJ/mol


C[C@@:1]12C[C@@H](S)[C@:2]1([CH3:3])C2>>C[C@@H:1]1C[C@@H](S)[C:2](=[CH2:3])C1
broken C1–C2, C3–H4; formed C1–H4
barrier 260 ± 9 kJ/mol; energy change -100 ± 2 kJ/mol

C[C@:1]12C[C@@:4]1(C)[C@H:3](S)[CH2:2]2>>C[C:1](C/[C:4](C)=[CH:3]/S)=[CH2:2]
broken C1–C4, C2–C3
barrier 265 ± 9 kJ/mol; energy change -47 ± 2 kJ/mol

C[C@]12C[C@@]1(C)[C@H:2]([SH:3])[CH2:1]2>>CC1([CH3:1])CC1(C)[CH:2]=[S:3]
broken C1–C2, S3–H4; formed C1–H4
barrier 278 ± 2 kJ/mol; energy change -28 ± 2 kJ/mol

C[C@]12C[C@@]1(C)[C@H:2]([SH:3])[CH2:1]2>>C[C@]12C[C@@]1(C)[CH:2]=[CH:1]2.[SH2:3]
broken C1–H4, C2–S3; formed S3–H4
barrier 301 ± 2 kJ/mol; energy change 150 ± 2 kJ/mol